Isomers by computed energy, kJ/mol (electronic energies, gas phase; best shapes found; ±3 kJ/mol)

O/N=C1\CCC(Cl)CO1 < O=CC(Cl)CC/C=N\O < O=N[C@H]1CC[C@H](Cl)CO1 < O=N/C=C/CC(Cl)CO
0, 32, 76, 125